Calculated reactions, lowest barriers found (electronic energies, gas phase; products apart; closed-shell steps only; machine-learned potential)

Reactions of CO[C@H](C)[C@]1(C)N=CCO1
  COC(C)/C(C)=N/CC=O   reaction energy 0.29 ± 0.03 eV; Ea = 2.55 ± 0.03 eV
  C=C(/N=C\CO)C(C)OC   reaction energy 0.92 ± 0.03 eV; Ea = 2.57 ± 0.03 eV
  CO[C@H](C)/C(C)=N/[C@@H]1CO1   reaction energy 1.21 ± 0.03 eV; Ea = 2.72 ± 0.03 eV  ([1,3] shift of a group)
  CO/C(C)=C(C)\N=C/CO   reaction energy 0.69 ± 0.03 eV; Ea = 2.73 ± 0.03 eV
  COC(C)/C(C)=N\CC=O   reaction energy 0.40 ± 0.03 eV; Ea = 2.84 ± 0.03 eV
  C=CC1(C)N=CCO1.CO   reaction energy 0.85 ± 0.03 eV; Ea = 3.11 ± 0.03 eV  (loss of methanol)
  COC(C)/C(C)=N\C=C/O   reaction energy 0.31 ± 0.03 eV; Ea = 3.34 ± 0.03 eV
  [C-]#[N+][C@](C)(OC)[C@@H](C)OC   reaction energy 1.00 ± 0.03 eV; Ea = 3.40 ± 0.03 eV
  C.CC(=O)C1(C)N=CCO1   reaction energy -0.14 ± 0.03 eV; Ea = 3.75 ± 0.09 eV  (loss of methane)